Loss of hydrogen bromide: 12 computed examples (electronic energies, gas phase; products apart; closed-shell steps only)

(barrier, reaction energy; kcal/mol)
N[C@@H](Br)[C@]1(CO)OCO[C@@H]1F | Br.N=C[C@]1(CO)OCO[C@@H]1F | 24.7 ± 0.8 | 21.1 ± 0.8
C/C=C/CC1(Br)BN1 | Br.C/C=C/CC1=NB1 | 29.1 ± 0.6 | 17.8 ± 0.6
C=C/C=C/CCC(O)Br | Br.C=C/C=C/CCC=O | 31.9 ± 0.7 | 12.7 ± 0.6
CC1=C([C@@H](C)O)[C@H](Br)CC1 | Br.CC1=CCC=C1C(C)O | 34.0 ± 0.7 | 19.3 ± 0.7
CC(=O)[C@@](C)(F)[C@@H](O)Br | Br.CC(=O)C(C)(F)C=O | 37.4 ± 0.7 | 16.2 ± 0.7
S=C1OCCNC1/C=C\Br | Br.C=CC1N=CCOC1=S | 52.3 ± 0.7 | 12.2 ± 0.8
CC(Br)CNC(C)C | Br.C/C=C/NC(C)C | 53.5 ± 0.6 | 18.5 ± 0.6
N[C@@H](CBr)[C@@H](CO)N=O | Br.C=C(N)C(CO)N=O | 57.7 ± 0.7 | 14.5 ± 0.7
C/C(Br)=C/C(N)O | Br.C=C=CC(N)O | 60.9 ± 0.5 | 34.0 ± 0.5
C[C@@H]1CC(=O)S[C@H](CBr)C1 | Br.C=C1CC(C)CC(=O)S1 | 61.5 ± 0.8 | 18.2 ± 0.7
CC(Br)CCP | Br.CC1CCP1 | 69.9 ± 2.0 | 17.4 ± 0.5
C#C/C=C(\F)Br | Br.C#CC#CF | 86.8 ± 0.5 | 44.6 ± 0.5